Easiest reactions found, calculated (gas phase, no zero-point energy; closed-shell steps only)

reactant: C/C(=C\[SiH3])C1CC1
product: C=CC/C(C)=C/[SiH3]
barrier: 61.9 ± 2.1 kcal/mol
reaction energy: -5.3 ± 0.5 kcal/mol

reactant: C/C(=C\[SiH3])C1CC1
product: C/C=C/C(C)=C/[SiH3]
barrier: 62.3 ± 2.1 kcal/mol
reaction energy: -11.6 ± 0.5 kcal/mol

reactant: C/C(=C\[SiH3])C1CC1
product: C=C(C)/C(C)=C/[SiH3]
barrier: 72.2 ± 2.1 kcal/mol
reaction energy: -10.8 ± 0.5 kcal/mol

reactant: C/C(=C\[SiH3])C1CC1
product: C=C(C[SiH3])C1CC1
barrier: 76.0 ± 0.5 kcal/mol
reaction energy: 0.8 ± 0.5 kcal/mol

reactant: C/C(=C\[SiH3])C1CC1
product: CC/C=C(\C)C=[SiH2]
barrier: 78.8 ± 0.5 kcal/mol
reaction energy: 8.2 ± 0.5 kcal/mol